Calculated relative energies of isomers, kcal/mol (electronic energies, gas phase; best shapes found; ±0.6 kcal/mol)

C[C@@H]1C=N[C@@H](Cl)C1  0.0
CC1=CNC(Cl)C1  0.6
C/C(C=N)=C/CCl  13.1

CN1C(Br)CCC1(C)C  0.0
C=NC(Br)CCC(C)C  18.0
C=C(C)N(C)C(Br)CC  18.8